Hydrogen shift, calculated (gas phase, no zero-point energy; closed-shell steps only; machine-learned potential)

(barrier; kcal/mol)
CC1(C)SN[SiH2]C1=S | CC1(C)[SH+]N[SiH]=C1[S-] | 53.5 ± 0.6
C=C1NCC/C1=C/C | C=C1[NH2+]CC=C1[CH-]C | 76.2 ± 0.6
O=C1C2=N[C@H]2[C@@H]1Cl | [O-]C1=C(Cl)C2[NH+]=C12 | 29.0 ± 0.5
C=C1OCC(P)C1=S | C=C1[OH+]CC(P)=C1[S-] | 70.4 ± 0.6
CCCOC1=C(C)OCC1 | CCCOC1=C(C)[OH+]C[CH-]1 | 83.2 ± 0.4
CC(O)C1=COCC1 | CC(O)C1=C[OH+]C[CH-]1 | 86.0 ± 0.3
CC1NC=C(Cl)C1(C)C | CC1=[NH+][CH-]C(Cl)C1(C)C | 58.2 ± 0.6
CCC1=CCNC(Cl)=C1F | CCC1=C[CH-][NH+]=C(Cl)C1F | 46.8 ± 0.7
C=CCC1COC1 | C=CC[C-]1C[OH+]C1 | 90.1 ± 0.3
BrC1NCCO1 | BrC1[NH2+]C[CH-]O1 | 86.0 ± 0.4
C=CC1CN(C)P(Cl)C1 | C=CC1[CH-]P(Cl)[NH+](C)C1 | 67.9 ± 0.6
CCC1(C)CC(C)=NN1 | CCC1(C)C=C(C)[N-][NH2+]1 | 59.0 ± 0.7